[1,5] hydrogen shift, calculated (gas phase, no zero-point energy; closed-shell steps only; machine-learned potential, ±0.5 kcal/mol)

reaction energy in kcal/mol
- C/N=C(/O)C(Cl)=C=S → C=N/C(O)=C(/Cl)C=S: -8
- N=C=C1NCCC1=O → N#CC1=C(O)CCN1: -16
- CS/C=C/C=C\N → CSC/C=C\C=N: 3
- N/C=C\C=C\c1ccc(Cl)cc1 → N=C/C=C\Cc1ccc(Cl)cc1: 5
- C#C/C(CC)=C(/C)O → C=C=C(CC)C(C)=O: -10
- N/C=C/C=C\CCl → NC/C=C\C=C/Cl: 7
- CC(=O)C#CNCN → CC(O)=C=C=NCN: 7
- CC#CC(N)(O)C#CCNC → CC#CC([NH3+])(O)C#C[CH-]NC: 48
- C#CC#CC=C=CC → C#CC=C=CC#CC: 3
- C/C=C/C=C/N → C=C/C=C\CN: 9
- N/C=C/C=C/Br → N=C/C=C/CBr: -1
- C=C/C=C(/C)C1CC1 → C=C(/C=C/C)C1CC1: -1
- C=NC1=C(CF)CC1C → C/N=C1\C(CF)=CC1C: 0
- CC#C/C=C/C1CC1 → CC=C=CC=C1CC1: 11
- O=C1OCC=C1CF → Oc1occc1CF: 14